[R]NC(N)=S ([1,3] hydrogen shift): calculated barriers for 48 substituents R (electronic energies, gas phase; closed-shell steps only; lowest routes found; from a machine-learned potential)

R = bromo: NC(=S)NBr → N=C(S)NBr

barrier, reaction energy (kcal/mol)
R = trifluoromethoxy, 41.7 ± 0.6, 15.0 ± 0.6
R = 4-methylphenyl, 40.8 ± 0.8, 14.1 ± 0.8
R = methoxycarbonyl, 42.1 ± 0.6, 17.4 ± 0.6
R = chloro, 40.6 ± 0.3, 14.4 ± 0.4
R = aminomethyl, 40.0 ± 0.4, 13.3 ± 0.4
R = methyl, 38.9 ± 0.3, 13.0 ± 0.4
R = silyl, 41.2 ± 0.3, 13.4 ± 0.4
R = trifluoromethyl, 42.3 ± 0.6, 14.6 ± 0.6
R = trimethylsilyl, 39.0 ± 0.6, 12.7 ± 0.6
R = 2-oxopropyl, 40.4 ± 0.6, 16.6 ± 0.6
R = acetoxy, 45.0 ± 0.6, 13.4 ± 0.6
R = methylsulfonyl, 44.8 ± 0.6, 16.6 ± 0.6
R = isopropenyl, 41.2 ± 0.5, 13.9 ± 0.5
R = tert-butyl, 37.8 ± 0.6, 11.7 ± 0.6
R = mercapto, 40.7 ± 0.3, 15.6 ± 0.4
R = difluoromethyl, 39.1 ± 0.5, 12.1 ± 0.5
R = acetyl, 42.6 ± 0.5, 18.1 ± 0.5
R = 4-pyridyl, 39.3 ± 0.7, 12.3 ± 0.7
R = fluoro, 42.3 ± 0.3, 15.8 ± 0.4
R = methylsulfinyl, 43.4 ± 0.5, 16.4 ± 0.5
R = cyanomethyl, 40.6 ± 0.5, 12.4 ± 0.5
R = cyclobutyl, 39.1 ± 0.6, 13.1 ± 0.6
R = 2-hydroxyethyl, 40.2 ± 0.5, 14.9 ± 0.5
R = dimethylamino, 44.8 ± 0.5, 17.0 ± 0.5
R = dimethylphosphino, 40.2 ± 0.5, 16.3 ± 0.5
R = isopropyl, 38.9 ± 0.5, 13.2 ± 0.5
R = methoxymethyl, 38.6 ± 0.5, 13.5 ± 0.5
R = phenyl, 40.8 ± 0.7, 13.8 ± 0.7
R = 2-thienyl, 40.1 ± 0.6, 14.4 ± 0.6
R = methylthio, 40.8 ± 0.4, 15.9 ± 0.4
R = chloromethyl, 37.4 ± 0.4, 10.4 ± 0.4
R = hydroxymethyl, 42.7 ± 0.4, 12.7 ± 0.4
R = carboxymethyl, 42.8 ± 0.6, 13.5 ± 0.6
R = cyano, 42.0 ± 0.4, 15.5 ± 0.4
R = bromo, 41.4 ± 0.3, 15.3 ± 0.4
R = acetamido, 40.7 ± 0.6, 12.9 ± 0.6
R = fluoromethyl, 40.2 ± 0.4, 13.6 ± 0.4
R = hydroxy, 41.4 ± 0.3, 14.1 ± 0.4
R = propargyl, 40.2 ± 0.5, 12.9 ± 0.5
R = amino, 41.6 ± 0.4, 14.0 ± 0.4
R = cyclopropyl, 39.5 ± 0.5, 15.1 ± 0.5
R = formyl, 48.8 ± 0.4, 17.8 ± 0.4
R = vinyl, 38.8 ± 0.4, 12.8 ± 0.4
R = 2-furyl, 40.1 ± 0.6, 13.8 ± 0.7
R = carboxy, 47.8 ± 0.5, 17.2 ± 0.5
R = ethyl, 39.0 ± 0.4, 13.2 ± 0.4
R = dihydroxyboryl, 41.2 ± 0.5, 11.4 ± 0.5
R = methoxy, 41.3 ± 0.4, 15.3 ± 0.4